Computed reactions, easiest found (gas phase, electronic energies; relative to separate molecules; products apart, ions in contact; closed-shell steps only; machine-learned potential)

reaction, reaction energy, barrier (kcal/mol)
CC1(F)CNC1.S=C1CC=NP1>>CC1(F)C[NH2+]C1.[S-]c1ccn[pH]1,-8.1 ± 0.9,6.3 ± 0.8
CC1(F)CNC1.S=C1CC=NP1>>CC1(F)C[NH+](P2N=CCC2[S-])C1,-9.4 ± 0.9,18.2 ± 0.8
CC1(F)CNC1.S=C1CC=NP1>>CC1(F)CN(C2CC(=S)PN2)C1,-21.8 ± 0.8,29.3 ± 0.8
CCC(CC)(CO)CO>>C=O.CCC(CC)CO,+20.9 ± 0.4,93.9 ± 0.4
CCC(CC)(CO)CO>>CCCC(O)(CC)CO,-4.1 ± 0.4,101.6 ± 0.4
C=CCCl.OO>>CC(CCl)OO,-22.8 ± 0.4,42.7 ± 0.4
C=CCCl.OO>>OOCCCCl,-20.6 ± 0.4,45.6 ± 0.4